Computed reactions, easiest found (gas phase, electronic energies; reactants and products apart; from a machine-learned potential, ±0.8 kcal/mol)

reaction, barrier, reaction energy (kcal/mol)
C=C/C=C/S(C)=O.C=[N+](C)[O-] >> C=CC1ON(C)CC1S(C)=O  10.7  -27.4
C=C/C=C/S(C)=O.C=[N+](C)[O-] >> CN1CCC(/C=C/S(C)=O)O1  11.2  -28.9
C=C/C=C/S(C)=O.C=[N+](C)[O-] >> C=CC1CN(C)OC1S(C)=O  12.2  -26.5
C=C/C=C/S(C)=O.C=[N+](C)[O-] >> C=C/C=C/S(C)(=O)=O.C=NC  41.2  -43.7
C=C/C=C/S(C)=O.C=[N+](C)[O-] >> C=C/C=C/ON(C)COSC  50.2  -14.2
C=C/C=C/S(C)=O.C=[N+](C)[O-] >> C=CC([CH-][S+](C)O)C[N+](=C)[O-]  63.5  6.6
C=C/C=C/CC=C.C=[N+](C)[O-] >> C=CC/C=C/C1CCN(C)O1  14.1  -27.3
C=C/C=C/CC=C.C=[N+](C)[O-] >> C=CC/C=C/C1CON(C)C1  16.5  -27.0
C=C/C=C/CF.C=[N+](C)[O-] >> CN1CCC(/C=C/CF)O1  12.2  -27.9
C=C/C=C/CF.C=[N+](C)[O-] >> C=C[C@H]1CN(C)O[C@@H]1CF  12.7  -28.9
C=C/C=C/CC(C)=O.C=[N+](C)[O-] >> C=C[C@H]1CN(C)O[C@@H]1CC(C)=O  13.7  -29.2
C=C/C=C/[SiH3].C=[N+](C)[O-] >> C=C[C@H]1ON(C)C[C@@H]1[SiH3]  12.3  -25.7
C=C/C=C\C(C)C.C=[N+](C)[O-] >> C=C[C@H]1CN(C)O[C@H]1C(C)C  19.5  -26.8
C=C/C=C\Br.C=[N+](C)[O-] >> CN1CCC(/C=C\Br)O1  12.3  -28.1
C=C/C=C\Br.C=[N+](C)[O-] >> CN1CC(/C=C\Br)CO1  12.7  -27.3
C=C/C=C\Br.C=[N+](C)[O-] >> C=C[C@H]1CN(C)O[C@H]1Br  16.6  -30.6
C=C/C=C\B(O)O.O=[O+][O-] >> C=C[C@H]1OOO[C@H]1B(O)O  3.6  -52.6